Isomers, calculated energies in kcal/mol (electronic energies, gas phase; best shapes found; ±0.7 kcal/mol)

isomer,energy
CC#CC(N)C(=O)O,0.0
CC#C[C@]1(N)O[C@H]1O,31.7
CC#CC1NC1(O)O,32.7
[CH2-]C#CC([NH3+])C(=O)O,54.2

isomer,energy
C=CNC(C(=O)O)S(C)=O,0.0
[CH2-][S+]1OC(C)NC1C(=O)O,9.8
C=CNC(=C(O)O)S(C)=O,11.9
C=CN/C(=C(\[O-])O)[S+](C)O,17.6
C[S+](/C=C(/[O-])O)OCC=N,20.7
[CH2-][S+]1OCCNC1C(=O)O,21.4
C=CNC(C(=O)O)[S+]([CH2-])O,29.9
C=CNC1[S+]([CH2-])OC1(O)O,33.8

isomer,energy
N[C@H]1CC[C@@H](C=S)C1=O,0.0
NC1CCC=C1OC=S,10.7
C1=C2OCSNC2CC1,12.5
S=CO[C@]12CCC[C@H]1N2,18.9
CC/C=C(\C=N)OC=S,21.8
N=CCC/C=C/OC=S,23.7

isomer,energy
C/C=C1\NC(C(C)C)C(=O)O1,0.0
C/C=C1/NC(C(C)C)C(=O)O1,0.6
CC#CNC(C(=O)O)C(C)C,27.9
CC=C=[NH+]/C(=C(\[O-])O)C(C)C,44.9
CC#CNC(=C(O)O)C(C)C,52.4
CC(=C=N)O/C(O)=C/C(C)C,53.4
CC1=C=N[C@H](C(C)C)[C@@H](O)O1,63.6